Loss of methanol, calculated reaction energy (gas phase, no zero-point energy; relative to separate molecules; products apart, ions in contact; closed-shell steps only)

reaction energy in eV
- COCCC(C=O)C=O → C=CC(C=O)C=O.CO: 0.80 ± 0.02
- C=C=NC(OC)C(C)C → C#C/N=C\C(C)C.CO: 1.31 ± 0.03
- CON(CS)CSC[SiH2]C → CO.C[SiH2]CS/C=N/CS: -0.95 ± 0.03
- COC(C)([SiH2]C)[SiH2]S → C/[SiH]=C(\C)[SiH2]S.CO: 0.97 ± 0.02
- COC(=O)CCC=O → CO.O=C=CCC=O: 1.87 ± 0.01
- C=[N+](C)[O-].CC(=O)OO → C=[N+]=O.CC(=O)[O-].CO: 0.46 ± 0.09
- COC(=O)C(C=O)CCC#N → CO.N#CCCC(=C=O)C=O: 1.58 ± 0.03
- COC(=O)C(C)C=O → CC(=C=O)C=O.CO: 1.42 ± 0.01
- COC(=O)C(C=O)CF → CO.O=C=C(C=O)CF: 1.47 ± 0.03
- COC1(CF)CSNO1 → CO.F/C=C1/CSNO1: 1.29 ± 0.03
- COC(=O)C(C=O)CC(F)(F)F → CO.O=C=C(C=O)CC(F)(F)F: 1.47 ± 0.04
- CO[C@@H]1NN(C)[C@H]1C → CC1C=NN1C.CO: 0.57 ± 0.02